Computed reactions, easiest found (gas phase, no zero-point energy; reactants and products apart; machine-learned potential, ±0.03 eV)

Start: CC(=O)/C=C/C(=O)O.[SiH4]
- C/C(=C/CC(=O)O)O[SiH3]: energy change -1.74 eV, barrier 1.24 eV  (addition)
- CC(=O)C/C=C(/O)O[SiH3]: energy change -1.13 eV, barrier 1.48 eV  (addition)
- C/C(O)=C/C([SiH3])C(=O)O: energy change -1.04 eV, barrier 1.65 eV  (addition)
- CC(=O)/C=C/C(O)O[SiH3]: energy change -1.02 eV, barrier 1.84 eV  (addition)
- CC(=O)C([SiH3])C=C(O)O: energy change -0.38 eV, barrier 2.04 eV  (addition)
- CC(=O)CC([SiH3])C(=O)O: energy change -1.41 eV, barrier 2.14 eV  (addition)
- CC(=O)/C=C/C=O.O[SiH3]: energy change -0.64 eV, barrier 2.15 eV